Calculated barriers (electronic energies, gas phase; closed-shell steps only; machine-learned potential, ±2 kJ/mol)

{
 "reactant": "C#CCOC(F)(F)F",
 "reactions_kj_mol": [
  {
   "product": "C=C=CF.O=C(F)F",
   "barrier": 266
  },
  {
   "product": "C=C=COC(F)(F)F",
   "barrier": 288,
   "type": "[1,3] shift of a group"
  },
  {
   "product": "C#CCF.O=C(F)F",
   "barrier": 295
  }
 ]
}